Easiest reactions found, calculated (electronic energies, gas phase; reactants and products apart; closed-shell steps only)

From C/C=N/C#CBr.CN1NC=C1Cl

| product | barrier (kcal/mol) | reaction energy (kcal/mol) | kind |
|---|---|---|---|
| CC(N=C=[C-]Br)[NH+]1C=C(Cl)N1C | 17.6 ± 0.8 | 15.7 ± 0.8 | addition |
| C=CN(C#CBr)C1(Cl)CNN1C | 33.5 ± 0.9 | -20.0 ± 0.8 | addition |
| CCN(C#CBr)C1(Cl)C=NN1C | 37.3 ± 0.8 | -21.6 ± 0.8 | addition |

* * *

From C=C(C(C)C)C(C)CN

| product | barrier (kcal/mol) | reaction energy (kcal/mol) | kind |
|---|---|---|---|
| C/C=C(\C)C(C)C.C=N | 49.4 ± 0.6 | 21.1 ± 0.6 |  |
| C/C=C(/C)C(C)C.C=N | 51.5 ± 0.6 | 23.5 ± 0.6 |  |
| CC(C)[C@@H]1CNC[C@@H]1C | 69.7 ± 0.7 | -9.1 ± 0.6 |  |
| C=C(C)C(=C)C(C)C.N | 75.2 ± 0.7 | 13.0 ± 0.6 | loss of ammonia |
| C=C(CC)C(C)C.C=N | 100.1 ± 0.6 | 22.3 ± 0.6 |  |

* * *

From CC(=O)OC(C)(C)C(C)S

| product | barrier (kcal/mol) | reaction energy (kcal/mol) | kind |
|---|---|---|---|
| C[C@@H]1S[C@](C)(O)OC1(C)C | 41.1 ± 0.7 | 3.2 ± 0.7 |  |
| CC(=O)SC(C)C(C)(C)O | 55.7 ± 0.7 | 1.7 ± 0.7 |  |
| C=C(C)C(C)S.CC(=O)O | 55.8 ± 0.7 | 14.8 ± 0.7 | loss of acetic acid |
| C=C=O.CC(S)C(C)(C)O | 75.8 ± 0.7 | 37.6 ± 0.7 | loss of ketene |
| CC(=O)OC(C)C.CC=S | 79.7 ± 0.7 | 20.9 ± 0.7 |  |
| C.CC1SC(=O)OC1(C)C | 81.3 ± 0.7 | -1.3 ± 0.7 | loss of methane |
| CC1(C)O[C@@](C)(O)C[C@H]1S | 86.4 ± 0.7 | 3.8 ± 0.7 |  |
| C.CC(=O)OC(C)(C)C=S | 88.4 ± 2.1 | 19.3 ± 0.7 | loss of methane |

* * *

From C/N=N/C1CO1.NCPC#CO

| product | barrier (kcal/mol) | reaction energy (kcal/mol) | kind |
|---|---|---|---|
| CN(NC1CO1)C(=C=O)PCN | 5.5 ± 0.8 | -35.8 ± 0.8 | addition |
| CNN(C(=C=O)PCN)C1CO1 | 5.9 ± 0.8 | -32.4 ± 0.9 | addition |
| C=NN(/C(=C/O)PCN)C1CO1 | 42.3 ± 0.9 | -40.6 ± 0.8 | addition |

* * *

From CC(=C=S)CF.CC(N)CN=O

| product | barrier (kcal/mol) | reaction energy (kcal/mol) | kind |
|---|---|---|---|
| C[C@@H](CF)N[C@@H](C)CN=O.[C-]#[S+] | 87.0 ± 0.9 | 19.7 ± 0.8 |  |

* * *

From C/C=C1\CCCC(C)(OC)O1

| product | barrier (kcal/mol) | reaction energy (kcal/mol) | kind |
|---|---|---|---|
| C=C(CCCC(=O)CC)OC | 46.9 ± 0.4 | 1.5 ± 0.4 |  |

* * *

From N#C[C@@H]1CC[C@@H](N)N1

| product | barrier (kcal/mol) | reaction energy (kcal/mol) | kind |
|---|---|---|---|
| N.N#CC1CCC=N1 | 53.9 ± 0.6 | 11.0 ± 0.6 | loss of ammonia |
| N#CC(N)CCC=N | 56.4 ± 0.6 | 9.7 ± 0.6 |  |

* * *

From CC(CN)C(=C=N)C(=N)C=O

| product | barrier (kcal/mol) | reaction energy (kcal/mol) | kind |
|---|---|---|---|
| CC(CN)/C(C#N)=C(/N)C=O | 29.1 ± 0.8 | -28.6 ± 0.8 | [1,5] hydrogen shift |
| CC1CNC(=N)/C1=C(/N)C=O | 47.2 ± 0.8 | -34.3 ± 0.8 |  |
| C/C=C(\C=N)C(=N)C=O.C=N | 55.5 ± 0.9 | 19.7 ± 0.8 |  |
| C/C(CN)=C(/C=N)C(=N)C=O | 64.7 ± 0.8 | -3.3 ± 0.8 | [1,3] hydrogen shift |